Lowest calculated barriers found (gas phase, no zero-point energy; reactants and products apart; closed-shell steps only; from a machine-learned potential)

reaction, barrier, reaction energy (kcal/mol)
CC(=O)N1CC1.CN1CC(S)C1>>C1CN1.CC(=O)SC1CN(C)C1,29.2 ± 0.8,0.9 ± 0.8
CC(=O)N1CC1.CN1CC(S)C1>>C.CN1CC(SC(=O)N2CC2)C1,75.3 ± 0.8,-3.7 ± 0.8
C/C(=N\O)C(C)Br>>Br.C=C/C(C)=N/O,50.9 ± 0.5,20.2 ± 0.5
C/C(=N\O)C(C)Br>>Br.C/C=C(/C)N=O,56.1 ± 2.1,34.2 ± 0.5
C/C(=N\O)C(C)Br>>C/C(Br)=C(/C)NO,67.8 ± 0.5,17.3 ± 0.5
C/C(=N\O)C(C)Br>>C/C(CCBr)=N\O,71.6 ± 0.5,1.5 ± 0.5
C/C(=N\O)C(C)Br>>C.CC(Br)C#[N+][O-],80.2 ± 0.5,35.4 ± 0.5
CC[C@@H]1C[C@@H](OC)[C@@H](F)O1>>C/C=C\C[C@@H](OC)[C@H](O)F,69.5 ± 0.7,10.4 ± 0.7
CC[C@@H]1C[C@@H](OC)[C@@H](F)O1>>CC/C=C/[C@@H](OC)[C@H](O)F,82.2 ± 0.7,9.7 ± 0.7
CC[C@@H]1C[C@@H](OC)[C@@H](F)O1>>CCCCC(OC)C(=O)F,86.9 ± 2.1,-8.5 ± 0.7
CC[C@@H]1C[C@@H](OC)[C@@H](F)O1>>CC/C=C\[C@@H](OC)[C@H](O)F,88.3 ± 0.7,10.7 ± 0.7
CC[C@@H]1C[C@@H](OC)[C@@H](F)O1>>CCC(O)C/C(=C\F)OC,94.4 ± 0.7,17.2 ± 0.7
ClCC1OC=C1Cl>>O=C/C(Cl)=C/CCl,26.7 ± 0.5,-26.9 ± 0.5
ClCC1OC=C1Cl>>O=C/C(Cl)=C\CCl,31.4 ± 0.5,-24.4 ± 0.5
ClCC1OC=C1Cl>>ClC1=COC(Cl)C1,69.1 ± 0.5,-27.1 ± 0.5
ClCC1OC=C1Cl>>C=C1OC=C1Cl.Cl,69.9 ± 0.5,18.3 ± 0.5
ClCC1OC=C1Cl>>Cl/C=C1/OC1CCl,87.5 ± 0.5,5.5 ± 0.5
CCCC(C)CC(N)=C=N>>CCCC(C)CC(=N)C=N,47.8 ± 0.7,-16.6 ± 0.7
CCCC(C)CC(N)=C=N>>C=C(N)C#N.CCCCC,75.7 ± 2.1,-7.8 ± 0.7
C=C(N)OC.S[C@@]1(Br)C[C@@H]1Cl>>CO[C@@](C)(N)S[C@@]1(Br)C[C@@H]1Cl,14.7 ± 0.8,-20.5 ± 0.8
C/C=C/C(C)F.OC1CCO1>>C[C@@H](F)C[C@H](C)O[C@@H]1CCO1,51.7 ± 0.8,-17.2 ± 0.8
O=C1CNSCC1O>>O[C@@H]1CSN2C[C@@]12O,65.2 ± 0.6,23.1 ± 0.6
O=C1CNSCC1O>>N=CC(=O)C(O)CS,65.4 ± 0.6,8.3 ± 0.6
O=C1CNSCC1O>>O.O=C1C=CSNC1,71.5 ± 0.6,13.4 ± 0.6
O=C1CNSCC1O>>C=NSCC(O)C=O,84.4 ± 2.1,19.6 ± 0.6
O=C1CNSCC1O>>O=C1CNSC1CO,88.3 ± 0.7,4.9 ± 0.6
O=C1CNSCC1O>>CSNCC(=O)C=O,103.0 ± 0.6,17.2 ± 0.6